Isomers, calculated energies in kcal/mol (electronic energies, gas phase; best shapes found; machine-learned potential, ±0.9 kcal/mol)

| isomer | energy |
|---|---|
| N#CCC1=CC=CCC=C1 | 0.0 |
| N#CCC1C=CC=CC=C1 | 0.5 |
| N#CC[C@H]1[C@@H]2C=CC=C[C@@H]21 | 5.4 |
| N#C[C@H]1[C@H]2C=CCC=C[C@@H]12 | 16.1 |
| C=C=NC1C=CC=CC=C1 | 31.1 |
| C1=C[C@@H]2C3=N[C@H]1C=C[C@H]2C3 | 41.4 |
| N#CC[C@@H]1C=C[C@@H]2C=C[C@H]21 | 58.6 |

| isomer | energy |
|---|---|
| N#Cc1ccc(NC(=S)NCO)cc1 | 0.0 |
| N#Cc1ccc(/N=C(/S)NCO)cc1 | 13.4 |
| N#Cc1ccc(/N=C(\[S-])[NH2+]CO)cc1 | 23.9 |
| N#CC1=CC/C(=N/C(=S)NCO)C=C1 | 29.7 |
| N#Cc1ccc([NH2+]/C([S-])=N/CO)cc1 | 32.4 |
| N#CC1=CC/C(=[NH+]/C([S-])=N/CO)C=C1 | 52.9 |
| N#Cc1ccc(N/C([S-])=N/C[OH2+])cc1 | 55.2 |